Lowest calculated barriers found (electronic energies, gas phase; reactants and products apart; closed-shell steps only)

CC(=O)CC=O.[CH2-][S+](C)C

| product | barrier (kcal/mol) | reaction energy (kcal/mol) |
|---|---|---|
| [CH2-][S+](C)COCCC(C)=O | 85.5 ± 2.1 | -3.7 ± 0.7 |

CN1CC1(C)CBr

| product | barrier (kcal/mol) | reaction energy (kcal/mol) |
|---|---|---|
| C=[N+](C)[C-](C)CBr | 42.8 ± 0.5 | +14.2 ± 0.5 |
| C=C(CBr)CNC | 68.2 ± 0.5 | -7.8 ± 0.5 |
| C=NC(C)(C)CBr | 68.8 ± 2.1 | -14.8 ± 0.5 |

CC(C)SC(=C=S)C(C)(C)N

| product | barrier (kcal/mol) | reaction energy (kcal/mol) |
|---|---|---|
| CC(C)=[S+]/C(=C/[S-])C(C)(C)N | 40.1 ± 0.8 | +22.9 ± 0.8 |
| C=CC.CC(C)(N)C(=S)C=S | 53.1 ± 0.8 | +27.4 ± 0.8 |
| C[C@H]1C[C@@H]2S[C@]2(C(C)(C)N)S1 | 58.9 ± 0.8 | -22.5 ± 0.8 |
| CC(C)(N)C=C=S.CC(C)=S | 69.0 ± 2.1 | +22.0 ± 0.8 |
| C=C(C)C(=C=S)SC(C)C.N | 73.7 ± 0.8 | +14.4 ± 0.8 |